[1,3] hydrogen shift, calculated (gas phase, electronic energies; closed-shell steps only; ±0.8 kcal/mol)

barrier, reaction energy in kcal/mol
CN(C)CNC(=O)CP(=O)(O)O → C[NH+](C)C/N=C(\[O-])CP(=O)(O)O: 40.2, 24.8
CC(=O)Oc1cc(=O)[nH]c(=O)[nH]1 → CC(=O)Oc1cc(=O)[nH]c(O)n1: 44.6, 7.8
C=CCC(=O)NCc1ccccc1 → C=CC/C(O)=N\Cc1ccccc1: 48.5, 14.7
CC(C)C1NC(=O)NC1=O → CC(C)C1N=C(O)NC1=O: 56.0, 16.0
O=C1NC(=O)C(Br)N1 → O=C1NC(O)=NC1Br: 56.6, 16.6
O=C1NC(=O)C(OC(F)(F)F)N1 → O=C1NC(O)=NC1OC(F)(F)F: 57.1, 17.2
COC(=O)C1NC(=O)NC1=O → COC(=O)C1N=C(O)NC1=O: 57.3, 16.6
O=C1NC(=O)C(Br)N1 → O=C1N=C(O)C(Br)N1: 57.9, 15.3
C=CCNC(=O)CP(C)(C)=O → C=CCNC(=O)CP(=C)(C)O: 59.2, 36.9
CC(C)CC(=O)NC[N+](=O)[O-] → CC(C)CC(=O)N/C=[N+](\[O-])O: 66.6, 12.6
CNC(=O)CCCO → CN/C(O)=C/CCO: 71.9, 22.7
CC(=O)C1NC(=O)NC1=O → CC(=O)c1[nH]c(=O)[nH]c1O: 73.0, 9.1
COC(=O)C1NC(=O)NC1=O → COC(=O)c1[nH]c(=O)[nH]c1O: 74.8, 8.0
C=NCC(=O)C(O)CC → C=NC/C(O)=C(\O)CC: 76.7, 9.3
C=C(OC(C)C(=C)CC)SC → [CH-]=C(OC(C)C(=C)CC)[SH+]C: 84.3, 83.3